Easiest reactions found, calculated (gas phase, no zero-point energy; relative to separate molecules; machine-learned potential, ±0.03 eV)

C/C(F)=C(/O)Cl.C=C1SPS1
→ CC1(C(C)(F)C(=O)Cl)SPS1: Ea = 0.91 eV; reaction energy -1.81 eV  (addition)
→ CC(F)(CC1SPS1)C(=O)Cl: Ea = 1.17 eV; reaction energy -1.79 eV  (addition)
→ C/C(F)=C(\Cl)OC1(C)SPS1: Ea = 1.17 eV; reaction energy -0.68 eV  (addition)
→ C=C(F)C(O)(Cl)C1(C)SPS1: Ea = 1.64 eV; reaction energy -1.14 eV  (addition)